Isomers, calculated energies in kcal/mol (gas phase, no zero-point energy; best shapes found; from a machine-learned potential)

| isomer | energy |
|---|---|
| CC(CN)C(=O)F | 0.0 |
| CC(F)(C=O)CN | 17.1 ± 0.5 |
| C=C(CN)C(O)F | 19.4 ± 0.5 |
| C[C@@]1(CN)O[C@@H]1F | 33.6 ± 0.5 |
| C/C(CN)=[O+]/[CH-]F | 86.8 ± 0.5 |

| isomer | energy |
|---|---|
| C=NC(=O)OS | 0.0 |
| CN1[S+]2OC12[O-] | 1.2 ± 0.4 |
| CN1OC12OS2 | 70.0 ± 0.4 |

| isomer | energy |
|---|---|
| C=NC(C)(C)C(C)(P)CN | 0.0 |
| CN1NCC(C)(P)C1(C)C | 7.7 ± 0.7 |
| C=NN(C)C(C)(C)C(C)P | 16.5 ± 0.7 |
| CC(=P)CNN(C)C(C)C | 21.7 ± 0.7 |
| CNN(C)C(C)(C)C(C)=P | 26.3 ± 0.7 |

| isomer | energy |
|---|---|
| C=C(Br)C(=O)C(C)F | 0.0 |
| CC(F)=C=C(Br)CO | 24.6 ± 0.6 |
| CC(F)C1=C(Br)CO1 | 25.7 ± 0.6 |
| C[C@@H](F)C1=[O+][CH-][C@H]1Br | 70.2 ± 2.1 |

| isomer | energy |
|---|---|
| N[C@@H]1CN[C@@H](O)C1 | 0.0 |
| NCC(N)CC=O | 3.8 ± 0.5 |
| CC(O)NCC=N | 8.5 ± 0.5 |
| N=CCC(N)CO | 10.9 ± 0.5 |
| CNC(O)CC=N | 13.8 ± 0.5 |
| N[C@H]1[CH-][C@H](O)[NH2+]C1 | 56.3 ± 0.5 |
| [NH3+][C@@H]1[CH-]N[C@@H](O)C1 | 69.6 ± 0.5 |

| isomer | energy |
|---|---|
| CCC(OC)PC#N | 0.0 |
| CO[C@@H]1CC[C@H]2NP21 | 1.2 ± 0.6 |
| COC1CCC(=N)P1 | 1.6 ± 0.6 |
| COC(P)CCC#N | 2.0 ± 0.6 |
| CO[C@@H]1CC[C@@H]2NP21 | 2.4 ± 0.6 |
| CO/C=C\CC(N)=P | 13.3 ± 0.6 |

| isomer | energy |
|---|---|
| O=C/C=C\c1ccncc1 | 0.0 |
| O=C1C=CC2=CCN=CC12 | 7.0 ± 0.7 |
| O=C[C@@H]1C=C2C=CN=C[C@@H]21 | 44.4 ± 0.7 |
| O/C=C\C1C2=C1C=NC=C2 | 58.4 ± 0.7 |

| isomer | energy |
|---|---|
| NCc1ccccc1 | 0.0 |
| NC=C1C=CCC=C1 | 21.5 ± 0.6 |
| C=C1C=CC(N)C=C1 | 26.1 ± 0.6 |
| C1=CCC2(C=C1)CN2 | 42.0 ± 0.6 |
| C1=CC2(C=CC1)CN2 | 42.2 ± 0.6 |
| C1=CCC2NCC2=C1 | 48.4 ± 0.6 |
| NCC1=C=CC=CC1 | 75.3 ± 0.6 |

| isomer | energy |
|---|---|
| N=C(O)C(=S)SC=O | 0.0 |
| O=C1NOCSC1=S | 30.6 ± 0.6 |
| OC1=NOCSC1=S | 33.2 ± 0.6 |

| isomer | energy |
|---|---|
| N[Si@]1(O)CO[C@@H](F)N1F | 0.0 |
| C[Si@@]1(N)O[C@@H](F)N(F)O1 | 2.5 ± 0.6 |
| N[Si@@H]1CO[C@](F)(NF)O1 | 18.1 ± 0.6 |
| N[Si@@H](F)CO[C@@H](F)N=O | 20.7 ± 0.6 |
| N[Si@@H]1CO[C@@H](F)N(F)O1 | 59.0 ± 0.6 |